Loss of acetaldehyde, calculated reaction energy and barrier (gas phase, no zero-point energy; products apart; closed-shell steps only)

(reaction energy, barrier; kcal/mol)
C[C@H](O[C@H](C)O)O[C@H](N)F → CC=O.C[C@H](O)O[C@H](N)F: 11.7 ± 0.7, 48.3 ± 0.7
CC(=O)CNCC(=O)O → C=NCC(=O)O.CC=O: 26.7 ± 0.6, 88.3 ± 0.6
CCOC(C)CC(N)=O → CC=O.CCCC(N)=O: 7.4 ± 0.6, 91.7 ± 2.1
CC(O)N(C)C(C)(C)O → CC=O.CNC(C)(C)O: 10.8 ± 0.6, 36.9 ± 0.6
C[C@H](O)[C@@](F)(C=O)CCl → CC=O.O/C=C(/F)CCl: 27.1 ± 0.6, 40.1 ± 0.6
C=CO/C(=C/CC)C[SiH3] → CC=O.CCC=C=C[SiH3]: 16.9 ± 0.6, 57.1 ± 0.7